Loss of methylamine, calculated reaction energy and barrier (gas phase, electronic energies; products apart; closed-shell steps only; from a machine-learned potential)

(reaction energy, barrier; kcal/mol)
- C=NC(S)(CN)CN → C=NC(=S)CN.CN: 19.3 ± 0.6, 71.2 ± 2.1
- C[C@@](F)(N=O)[C@@H](N)CN → CC(F)(C=N)N=O.CN: 24.6 ± 0.7, 104.5 ± 0.7
- C=NC(/C=C/C)CNC → C=NC(=C)/C=C/C.CN: 12.3 ± 0.6, 61.6 ± 0.6
- CN[C@@H](N)[C@@H](Cl)CCO → CN.N=CC(Cl)CCO: 21.9 ± 0.6, 60.4 ± 0.6
- CNC(C(C)C)N(C)O → CC(C)=CN(C)O.CN: 17.4 ± 0.6, 81.4 ± 0.6
- CNCCN(C)C → C=CN(C)C.CN: 14.1 ± 0.5, 69.6 ± 0.5
- NCCCC(F)F → C=CC(F)F.CN: 27.9 ± 0.5, 84.9 ± 2.1